Easiest reactions found, calculated (gas phase, electronic energies; reactants and products apart; closed-shell steps only; from a machine-learned potential)

CNC1(C)PC1=O
- C/[NH+]=C(\C)C([O-])=P: Ea = 13 ± 2 kJ/mol   reaction energy -41 ± 2 kJ/mol  (ring opening)
- CNC(C)=P.[C-]#[O+]: Ea = 98 ± 2 kJ/mol   reaction energy -75 ± 2 kJ/mol  (retro-[2+1] cycloaddition)
- CNC(=P)C(C)=O: Ea = 214 ± 2 kJ/mol   reaction energy -112 ± 2 kJ/mol


NCPCCC(N)CNN
- N.N=CC(N)CCPCN: Ea = 302 ± 9 kJ/mol   reaction energy -53 ± 3 kJ/mol  (loss of ammonia)
- N.NCPC/C=C/CNN: Ea = 305 ± 3 kJ/mol   reaction energy 66 ± 3 kJ/mol  (loss of ammonia)


CC(C)=CC(C)(F)S
- CC(=S)C=C(C)C.F: Ea = 182 ± 2 kJ/mol   reaction energy 36 ± 2 kJ/mol  (loss of hydrogen fluoride)
- C=C(C)/C=C(/C)F.S: Ea = 211 ± 2 kJ/mol   reaction energy 73 ± 2 kJ/mol  (loss of hydrogen sulfide)
- C=C(S)C=C(C)C.F: Ea = 216 ± 3 kJ/mol   reaction energy 52 ± 2 kJ/mol  (loss of hydrogen fluoride)
- CC(C)[C@@H]1S[C@]1(C)F: Ea = 236 ± 2 kJ/mol   reaction energy -15 ± 2 kJ/mol
- CC(C)=C=C(C)S.F: Ea = 263 ± 2 kJ/mol   reaction energy 100 ± 2 kJ/mol  (loss of hydrogen fluoride)


COCOCOCN(N)CO
- C=O.COCOCOCNN: Ea = 205 ± 3 kJ/mol   reaction energy 98 ± 3 kJ/mol  (loss of formaldehyde)
- COCOCOCN([NH3+])[CH-]O: Ea = 314 ± 3 kJ/mol   reaction energy 309 ± 3 kJ/mol  ([1,3] hydrogen shift)
- C1COCO1.NN(CO)CO: Ea = 401 ± 3 kJ/mol   reaction energy -13 ± 3 kJ/mol


C=CSC(=O)Br.CBC#CF
- CB(C#CF)CCSC(=O)Br: Ea = 15 ± 3 kJ/mol   reaction energy -140 ± 3 kJ/mol  (addition)
- CB=C=C(F)CCSC(=O)Br: Ea = 97 ± 3 kJ/mol   reaction energy -150 ± 3 kJ/mol  (addition)
- C=CSC(O)(Br)C(F)=C=BC: Ea = 161 ± 3 kJ/mol   reaction energy -37 ± 3 kJ/mol  (addition)


CO/C(=N/C=N)C(O)Cl
- COC(/N=C\N)=C(\O)Cl: Ea = 143 ± 3 kJ/mol   reaction energy 36 ± 3 kJ/mol  ([1,5] hydrogen shift)
- CO/C(C=O)=N/C=N.Cl: Ea = 176 ± 3 kJ/mol   reaction energy 59 ± 3 kJ/mol  (loss of hydrogen chloride)
- COC(=C\O)/N=C\NCl: Ea = 214 ± 9 kJ/mol   reaction energy 182 ± 3 kJ/mol  ([1,5] shift of a group)
- CO/C(=C\O)N=C=N.Cl: Ea = 219 ± 3 kJ/mol   reaction energy 98 ± 3 kJ/mol  (loss of hydrogen chloride)
- CN(C=N)C(=O)C(O)Cl: Ea = 224 ± 3 kJ/mol   reaction energy -82 ± 3 kJ/mol  ([1,3] shift of a group)